Isomers by computed energy, kcal/mol (gas phase, no zero-point energy; best shapes found; from a machine-learned potential, ±0.5 kcal/mol)

C[C@]1(O)C[C@H](C(=O)O)C(=O)O1  0
CC(=O)CC(C(=O)O)C(=O)O  3
C/C(O)=C/C(C(=O)O)C(=O)O  13
C=C(O)CC(C(=O)O)C(=O)O  15
CC1=CC(C(=O)O)C(O)(O)O1  17
C=C1CC(C(=O)O)C(O)(O)O1  19

---

C=C(C=O)C(CC)CC  0
CCC(CC)CC=C=O  4
C=C(O)C=C(CC)CC  6
CCC(CC)C1CC1=O  22
CCC(CC)C1C=C1O  44

---

CCC1CCC(C(C)C)=N1  0
C=CC(/N=C/CC)C(C)C  24
C/C=C\N1[C@@H](C(C)C)[C@H]1C  40
CC[C@H]1C[C@@H]2[C@@H](C(C)C)N12  40
C=C[C-](/[NH+]=C/CC)C(C)C  52